Loss of hydrogen cyanide: 8 computed examples (electronic energies, gas phase; products apart; closed-shell steps only; ±2 kJ/mol)

(barrier, reaction energy; kJ/mol)
- C/C=C(\N)CC=N → C#N.C=C(N)CC: 160, 38
- C=C(N)C(C)(N)C=N → C#N.C/C(N)=C(/C)N: 177, 50
- C=NN(C)CN → C#N.CNCN: 242, -35
- C=NC(=C)/C(N)=C(/C)CO → C#N.C=C=C(N)C(C)CO: 250, 75
- N=CN=C1CCC1 → C#N.N=C1CCC1: 255, 42
- C=C(N)C(C)(N)C=N → C#N.C=C(N)C(C)N: 416, 44
- CC(C=N)ON → C#N.CCON: 422, 39
- C=C(C=N)CC1(C)CCCO1 → C#N.C=CCC1(C)CCCO1: 434, 56